Calculated start, saddle point and product (electronic energies, gas phase; ±3 kJ/mol)

CC1(C)[SiH2]CS[C@@H](S)[C@H]1Cl → CC1(C)[SiH2]C[SH+]C([S-])C1Cl ([1,3] hydrogen shift)

23
reactant, positions in Å
C -0.7 0.4 1.7
C -0.4 0.7 0.3
C -0.4 2.2 0.1
Si -1.5 -0.2 -0.9
C -0.7 -1.7 -1.5
S 0.3 -2.5 -0.2
C 1.3 -1.2 0.5
S 3.1 -1.7 0.4
C 1.1 0.2 0.1
Cl 1.6 0.5 -1.7
H -0.0 0.8 2.4
H -0.9 -0.7 1.9
H -1.7 0.9 2.0
H -0.1 2.5 -0.9
H 0.3 2.7 0.8
H -1.4 2.6 0.2
H -1.9 0.7 -2.0
H -2.8 -0.5 -0.2
H -1.5 -2.5 -1.7
H -0.2 -1.6 -2.4
H 1.1 -1.3 1.5
H 3.2 -1.6 -0.9
H 1.8 0.8 0.6

23
transition state, 164 kJ/mol above the reactant
C -0.8 0.4 1.7
C -0.3 0.7 0.3
C -0.4 2.3 0.1
Si -1.4 -0.1 -1.0
C -0.7 -1.8 -1.5
S 0.7 -2.4 -0.4
C 1.5 -1.1 0.6
S 3.2 -1.7 0.4
C 1.2 0.3 0.1
Cl 1.6 0.6 -1.6
H -0.1 0.8 2.5
H -0.9 -0.7 1.9
H -1.7 0.9 1.9
H -0.1 2.6 -0.8
H 0.1 2.8 0.9
H -1.5 2.6 0.2
H -1.6 0.7 -2.2
H -2.7 -0.4 -0.3
H -1.4 -2.6 -1.5
H -0.3 -1.7 -2.5
H 1.2 -1.2 1.6
H 2.0 -2.4 -1.1
H 1.8 1.0 0.7

23
product, 147 kJ/mol relative to the reactant
C -0.8 0.3 1.6
C -0.2 0.7 0.3
C -0.4 2.3 0.1
Si -1.3 -0.1 -1.1
C -0.8 -1.9 -1.2
S 0.9 -2.3 -0.6
C 1.6 -1.1 0.6
S 3.3 -1.6 0.5
C 1.2 0.3 0.2
Cl 1.9 0.7 -1.5
H -0.2 0.7 2.4
H -0.9 -0.8 1.8
H -1.8 0.8 1.8
H 0.0 2.6 -0.8
H 0.2 2.7 0.9
H -1.4 2.5 0.2
H -1.1 0.5 -2.4
H -2.7 0.0 -0.7
H -1.5 -2.5 -0.5
H -0.9 -2.3 -2.2
H 1.1 -1.3 1.5
H 1.5 -1.8 -1.7
H 1.8 1.0 0.9

Bond lengths, start to saddle to product (Å; atoms in order): S8-H22 1.34, 2.00, 2.75; S6-H22 3.14, 1.44, 1.34